Calculated reactions, lowest barriers found (electronic energies, gas phase; reactants and products apart; closed-shell steps only; from a machine-learned potential)

**COC(=O)CCCCN[N+](=O)[O-]**

| product | reaction energy (kcal/mol) | barrier (kcal/mol) | kind |
|---|---|---|---|
| COC(=O)CCCC/N=[N+](\[O-])O | 8.9 ± 0.8 | 40.5 ± 0.8 | [1,3] hydrogen shift |
| COC(=O)CCCC=N.O=NO | 2.9 ± 0.8 | 55.1 ± 0.9 |  |
| C=N.COC(=O)CCCON=O | 15.3 ± 0.8 | 95.0 ± 2.2 |  |

**C/N=C/CN.C=COC**

| product | reaction energy (kcal/mol) | barrier (kcal/mol) | kind |
|---|---|---|---|
| COC(C)N(C)/C=C\N | -19.5 ± 0.6 | 37.3 ± 0.7 | addition |
| C=NC(CN)CCOC | -17.8 ± 0.6 | 37.7 ± 0.6 | addition |